Retro-[2+2] cycloaddition, calculated barrier and reaction energy (gas phase, electronic energies; products apart; closed-shell steps only)

barrier, reaction energy in eV
CC[C@@]1(F)C[C@@H](N)O1 | C=CN.CCC(=O)F | 1.39 ± 0.02 | 0.11 ± 0.02
C[C@@H]1PO[C@H]1O | C/C=C/O.O=P | 1.54 ± 0.02 | 1.05 ± 0.02
CCCC1CN(C)O1 | C=NC.CCCC=O | 1.60 ± 0.09 | -1.15 ± 0.02
C1OC2(CN=N2)O1 | C=O.O=C1CN=N1 | 1.75 ± 0.02 | -0.09 ± 0.02
CCCC1PNN1C | CCC/C=N/C.N=P | 1.87 ± 0.09 | -0.01 ± 0.02
CCCC1PNN1C | CCC/C=N\C.N=P | 1.93 ± 0.09 | 0.15 ± 0.02
CB(C=N)C(C)C1(C)NCN1 | C=N.CB(C=N)C(C)C(C)=N | 2.30 ± 0.03 | 0.21 ± 0.03
NCC(Cl)(Br)C1=NCC1 | C=C.N#CC(Cl)(Br)CN | 2.55 ± 0.09 | 0.42 ± 0.03
NNC1CNS1 | C=N.NNC=S | 2.62 ± 0.09 | -0.26 ± 0.02
C=C=C(CN)CC1(N)CCC1 | C=C.C=C=C(CN)CC(=C)N | 2.66 ± 0.09 | 0.76 ± 0.03
O[C@@H]1CC[C@@H]1C[SiH3] | C=CC[SiH3].C=CO | 2.70 ± 0.09 | 0.83 ± 0.02
C[C@@]1(CON)CC[C@H]1O | C/C(=C\O)CON.C=C | 2.99 ± 0.09 | 0.98 ± 0.03